Lowest calculated barriers found (gas phase, no zero-point energy; relative to separate molecules; products apart, ions in contact; closed-shell steps only; from a machine-learned potential)

reaction, barrier, reaction energy (kJ/mol)
C/C(Br)=C(/CO)CNN>>C=C(Br)C(=C)CO.NN  239 ± 3  +82 ± 3
C/C(Br)=C(/CO)CNN>>Br.C=C=C(CO)CNN  263 ± 3  +130 ± 3
C/C(Br)=C(/CO)CNN>>C/C(Br)=C(\C=N)CO.N  285 ± 3  -58 ± 3
CN(N)C#CCO>>C[N+](=N)/[C-]=C/CO  247 ± 2  +51 ± 2
CN(N)C#CCO>>CN(N)[C]C1CO1  262 ± 2  +78 ± 2
CN(N)C#CCO>>CN=C=C=CO.N  272 ± 2  -64 ± 2
C/N=C(/N)CCl>>CNC(=N)CCl  190 ± 2  -14 ± 2
C/N=C(/N)CCl>>C=NC(=C)N.Cl  249 ± 2  +89 ± 2
C/N=C(/N)CCl>>CCl.CN=C=N  374 ± 2  +84 ± 2
CC(C)C/C=C\N>>C=CC.C=CCN  279 ± 2  +130 ± 2
CC(C)C/C=C\N>>CC(C)/C=C\C=N.[H][H]  293 ± 2  +135 ± 2
CC(C)C/C=C\N>>CC(C)CCC=N  295 ± 2  -4 ± 2
CC(C)C/C=C\N>>C=CC=N.CCC  301 ± 9  +87 ± 2
CC(C)C/C=C\N>>C[C@H]1C[C@@H](CN)C1  445 ± 2  +39 ± 2
C=C(C)CC(=N)CC>>C=C(C)C.CCC#N  181 ± 2  +23 ± 2
C=C(C)CC(=N)CC>>C=C(C)C/C(N)=C\C  288 ± 2  +15 ± 2
C=C(C)CC(=N)CC>>CCC1=NC(C)(C)C1  357 ± 2  +17 ± 2
C=C(C)CC(=N)CC>>CCC1=NCC(C)C1  373 ± 2  -57 ± 2
C=C(C)CC(=N)CC>>CC1C(=N)CC1(C)C  399 ± 2  +11 ± 2
C=C(C)C(N)=S.CN(N)C(=O)O>>CC(COC(=O)N(C)N)C(N)=S  114 ± 4  -62 ± 4
C=C(C)C(N)=S.CN(N)C(=O)O>>CN(NC(C)(C)C(N)=S)C(=O)O  220 ± 4  -91 ± 4
C/C=C/C#CO.C=NN1CC1C>>C=C[C@@H](C#CO)N(C)N1C[C@H]1C  177 ± 4  -28 ± 4
O=C([O-])CCCl>>O=C1CCO1.[Cl-]  68 ± 2  +9 ± 2
O=C([O-])CCCl>>C=C.O=C=O.[Cl-]  87 ± 2  -21 ± 2
O=C([O-])CCCl>>C=CC(=O)O.[Cl-]  198 ± 2  -64 ± 2
O=C([O-])CCCl>>[O-][C@@]1(O)C[C@@H]1Cl  263 ± 2  +233 ± 2
CC(N)(O)SCCN>>CC(=N)O.NCCS  175 ± 2  +36 ± 2
CC(N)(O)SCCN>>CC(=O)SCCN.N  188 ± 2  -1 ± 2
CC(N)(O)SCCN>>CC(=N)SCCN.O  229 ± 2  +35 ± 2
CC(N)(O)SCCN>>C=C(N)SCCN.O  276 ± 2  +71 ± 2
CC(N)(O)SCCN>>C.NCCSC(N)=O  344 ± 2  -32 ± 2
CNC(=O)NF.N#CPCl>>CNC(O)(N=C=PCl)NF  137 ± 3  +101 ± 3
CNC(=O)NF.N#CPCl>>CN/C(=N/F)OC(=N)PCl  150 ± 3  +41 ± 3
CNC(=O)NF.N#CPCl>>C/N=C(/NF)OC(=N)PCl  188 ± 3  +75 ± 3
CNC(=O)NF.N#CPCl>>CNC(=O)N(F)C(=N)PCl  234 ± 3  -21 ± 3
C=C(/C(C)=N/C)C(O)O>>C=C=C(C)NC.O=CO  150 ± 3  +90 ± 3
C=C(/C(C)=N/C)C(O)O>>C=C(C=O)/C(C)=N/C.O  179 ± 3  +49 ± 3
C=C(/C(C)=N/C)C(O)O>>C=C/C(C)=N/C.O=CO  337 ± 3  +17 ± 3
CO[C@@H]1C[C@H](C)C1(C)C>>C=COC.CC=C(C)C  299 ± 8  +83 ± 2
CO[C@@H]1C[C@H](C)C1(C)C>>C=CCC(OC)C(C)C  401 ± 2  +9 ± 2